Computed reactions, easiest found (gas phase, electronic energies; relative to separate molecules)

reaction, barrier, reaction energy (eV)
C#N.SC1=CCC1 >> N=CC1CCC1=S  1.02 ± 0.02  -0.71 ± 0.02
C#N.SC1=CCC1 >> C=NC1CCC1=S  1.42 ± 0.02  -0.32 ± 0.02
C#N.SC1=CCC1 >> N=CC1CC=C1S  1.47 ± 0.02  -0.46 ± 0.02
C#N.SC1=CCC1 >> N=CC1(S)C=CC1  1.76 ± 0.02  -0.31 ± 0.02
C#N.SC1=CCC1 >> C=NC1CC=C1S  1.95 ± 0.02  -0.13 ± 0.02
C#N.C1=CCC1 >> N=CC1C=CC1  1.60 ± 0.02  -0.44 ± 0.02
C#N.C1=CCC1 >> C=NC1C=CC1  1.97 ± 0.02  -0.11 ± 0.02
C#N.C1=CCC1 >> C1=N[C@@H]2CC[C@H]12  2.79 ± 0.09  -0.13 ± 0.02
C#N.C1=CCC1 >> C=N[C@H]1[C@@H]2C[C@@H]21  2.81 ± 0.02  0.53 ± 0.02
C#N.C1=CCC1 >> N#CC1CCC1  2.94 ± 0.02  -1.54 ± 0.02
C#N.C1=CCC1 >> C1=N[C@H]2C[C@@H]1C2  3.36 ± 0.02  -0.53 ± 0.02
C#N.Fc1ccc(C2=CCC2)cc1 >> FC1=C[C@@H]2C=N[C@@H]3CCC3=C2C=C1  1.66 ± 0.04  0.16 ± 0.04
C#N.Fc1ccc(C2=CCC2)cc1 >> N=CC1(c2ccc(F)cc2)C=CC1  1.72 ± 0.04  -0.19 ± 0.04
C#N.Fc1ccc(C2=CCC2)cc1 >> C=NC1CC=C1c1ccc(F)cc1  1.94 ± 0.04  -0.12 ± 0.04
C#N.Fc1ccc(C2=CCC2)cc1 >> N#CC1C=C(C2=CCC2)CC=C1F  2.48 ± 0.04  0.26 ± 0.04
C#N.Fc1ccc(C2=CCC2)cc1 >> N#CC1CC/C1=C1/C=CC(F)=CC1  3.08 ± 0.04  0.01 ± 0.04
C#CCC1=CCC1.C#N >> N=CC=C=CC1=CCC1  1.39 ± 0.03  -0.73 ± 0.03
C#CCC1=CCC1.C#N >> C#C/C=C1\CCC1C=N  1.40 ± 0.03  -0.65 ± 0.03
C#CCC1=CCC1.C#N >> C#CCC1=CCC1C=N  1.59 ± 0.03  -0.42 ± 0.03
C#CCC1=CCC1.C#N >> C=NC=C=CC1=CCC1  1.84 ± 0.03  -0.30 ± 0.03
C#CCC1=CCC1.C#N >> C#CCC1=CCC1N=C  1.96 ± 0.03  -0.13 ± 0.03